Calculated reactions, lowest barriers found (gas phase, electronic energies; products apart; closed-shell steps only; machine-learned potential, ±0.7 kcal/mol)

Start: NOCC1(S)CC1

| product | reaction energy (kcal/mol) | barrier (kcal/mol) |
|---|---|---|
| CCC(=S)CON | -8 | 58 |

---

Start: C=C(N=O)C(C)(N)CCC

| product | reaction energy (kcal/mol) | barrier (kcal/mol) |
|---|---|---|
| CCCC(C)(N)C1=NOC1 | -6 | 36 |
| C=C(N=O)/C(C)=C\CC.N | 14 | 71 |